Computed reactant, transition state and product (gas phase, electronic energies; machine-learned potential, ±0.6 kcal/mol)

C=C/C=C/C(N)N → NC(N)C1C=CC1 (ring closure (ring of 4))

Start (Å)
C -0.76 -2.54 -1.30
C -0.49 -1.40 -1.93
C -0.30 -0.10 -1.26
C 0.25 0.06 -0.06
C 0.36 1.38 0.64
N 1.75 1.63 0.99
N -0.50 1.47 1.83
H -0.89 -2.58 -0.22
H -0.87 -3.47 -1.84
H -0.42 -1.40 -3.01
H -0.62 0.78 -1.81
H 0.63 -0.81 0.48
H 0.04 2.17 -0.04
H 2.13 0.85 1.50
H 1.80 2.44 1.59
H -1.47 1.33 1.55
H -0.28 0.72 2.47

Saddle point (Å), 43.0 kcal/mol above the start
C -0.57 -1.79 -0.72
C -0.72 -1.08 -1.94
C -0.34 0.20 -1.65
C 0.46 0.08 -0.47
C 0.43 1.11 0.63
N 1.71 1.15 1.30
N -0.67 0.94 1.59
H -1.15 -1.47 0.13
H -0.25 -2.83 -0.67
H -1.00 -1.51 -2.90
H -0.59 1.13 -2.15
H 1.36 -0.50 -0.55
H 0.26 2.08 0.16
H 1.96 0.23 1.63
H 1.65 1.75 2.12
H -1.56 1.01 1.11
H -0.63 0.00 1.98

Product (Å), 7.8 kcal/mol from the start
C 0.09 -1.41 -0.45
C -0.80 -1.08 -1.63
C -0.36 0.18 -1.75
C 0.61 0.07 -0.60
C 0.40 1.00 0.59
N 1.33 0.61 1.64
N -0.97 1.10 1.09
H -0.43 -1.63 0.48
H 0.85 -2.17 -0.62
H -1.51 -1.68 -2.19
H -0.60 0.98 -2.43
H 1.66 0.12 -0.89
H 0.68 2.01 0.27
H 1.16 -0.36 1.90
H 1.14 1.17 2.47
H -1.59 1.43 0.36
H -1.31 0.19 1.36

Changing bonds at start, saddle and product (Å; atoms numbered as listed): C1–C4 3.05, 2.15, 1.57


CC(=O)N(N)C(C)N → C/C([O-])=N/[NH3+].CC=N

Start (Å)
C -1.36 -1.80 -0.44
C -0.17 -1.12 -1.08
O 0.17 -1.37 -2.22
N 0.53 -0.23 -0.31
N 1.55 0.50 -0.96
C 0.02 0.43 0.90
C -0.63 1.75 0.57
N 1.05 0.63 1.89
H -2.18 -1.10 -0.30
H -1.11 -2.23 0.53
H -1.68 -2.59 -1.11
H 1.25 0.64 -1.92
H 2.36 -0.10 -1.02
H -0.71 -0.26 1.33
H 0.11 2.43 0.15
H -1.43 1.62 -0.17
H -1.05 2.20 1.47
H 1.76 1.24 1.49
H 1.50 -0.24 2.12

Saddle point (Å), 38.8 kcal/mol above the start
C -1.50 -1.44 -1.01
C -0.22 -0.67 -1.22
O -0.02 -0.03 -2.25
N 0.65 -0.77 -0.18
N 1.81 0.01 -0.47
C 0.07 0.46 1.48
C -0.86 1.39 0.78
N 1.29 0.90 1.76
H -2.35 -0.80 -1.25
H -1.58 -1.82 -0.00
H -1.51 -2.28 -1.71
H 1.64 0.50 -1.35
H 2.62 -0.59 -0.56
H -0.36 -0.35 2.06
H -0.35 1.91 -0.02
H -1.73 0.87 0.38
H -1.20 2.14 1.50
H 1.82 0.73 0.60
H 1.77 0.27 2.39

Product (Å), 21.9 kcal/mol from the start
C -1.35 -1.57 -1.79
C -0.14 -0.73 -1.52
O 0.02 0.38 -2.10
N 0.72 -1.24 -0.63
N 1.79 -0.26 -0.53
C 0.02 1.12 2.29
C -0.99 1.27 1.21
N 1.25 0.88 2.07
H -2.24 -1.00 -1.55
H -1.32 -2.49 -1.20
H -1.38 -1.82 -2.85
H 1.56 0.44 -1.28
H 2.68 -0.71 -0.68
H -0.35 1.23 3.32
H -0.53 1.26 0.22
H -1.71 0.46 1.27
H -1.54 2.20 1.35
H 1.76 0.19 0.40
H 1.77 0.81 2.94

Changing bonds at start, saddle and product (Å; atoms numbered as listed): N4–C6 1.47, 2.14, 3.82; N8–H18 1.01, 1.28, 1.87; N5–H18 2.57, 1.29, 1.04


C=C(CF)C1(N)CC=N1 → C=C/N=C(/N)C(=C)CF (ring opening)

Start (Å)
C 1.31 0.28 1.67
C 0.87 -0.04 0.46
C 1.80 -0.25 -0.69
F 3.10 0.08 -0.35
C -0.59 -0.20 0.14
N -1.37 -0.45 1.31
C -1.20 0.90 -0.79
C -1.28 -0.25 -1.74
N -0.80 -1.19 -1.00
H 2.36 0.40 1.86
H 0.61 0.43 2.49
H 1.52 0.36 -1.55
H 1.79 -1.30 -1.01
H -1.03 -1.29 1.78
H -2.34 -0.61 1.06
H -0.55 1.73 -1.06
H -2.16 1.29 -0.43
H -1.63 -0.36 -2.77

Saddle point (Å), 23.4 kcal/mol above the start
C 1.27 0.26 1.60
C 0.78 -0.14 0.43
C 1.68 -0.43 -0.74
F 2.98 -0.11 -0.44
C -0.66 -0.42 0.23
N -1.39 -0.72 1.35
C -1.13 1.23 -0.93
C -1.14 0.05 -1.74
N -1.10 -1.01 -0.97
H 2.33 0.40 1.72
H 0.63 0.49 2.44
H 1.39 0.14 -1.62
H 1.64 -1.49 -0.99
H -0.88 -0.95 2.18
H -2.22 -1.25 1.18
H -0.67 2.16 -1.26
H -1.96 1.35 -0.26
H -1.15 -0.02 -2.82

Product (Å), -12.7 kcal/mol from the start
C 0.97 0.35 1.72
C 0.64 -0.22 0.57
C 1.64 -0.50 -0.52
F 2.90 -0.09 -0.13
C -0.74 -0.72 0.30
N -1.26 -1.49 1.32
C -0.91 1.77 -1.40
C -1.12 0.48 -1.67
N -1.45 -0.50 -0.74
H 1.98 0.67 1.91
H 0.23 0.52 2.49
H 1.38 0.03 -1.43
H 1.68 -1.57 -0.73
H -0.62 -1.99 1.89
H -2.13 -1.95 1.09
H -0.73 2.47 -2.20
H -0.95 2.15 -0.39
H -1.13 0.13 -2.70

Bond lengths, start to saddle to product (Å; atoms in order): C5–C7 1.56, 2.06, 3.02